Reactions found by calculation (gas phase, no zero-point energy; machine-learned potential, ±0.02 eV)

O=C=C1CN[CH:1]([OH:2])[O:3]1>>O=C=C(CN[CH:1]=[O:2])[OH:3]
broken C1–O3, O2–H4; formed O3–H4
activation energy 1.15 eV; ΔE -0.65 eV

O=[C:1]=C1CN[CH:2]([OH:3])[O:4]1>>O=[CH:1]C(CN[CH:2]=[O:3])=[O:4]
broken C2–O4, O3–H5; formed C1–H5
activation energy 1.24 eV; ΔE -1.34 eV

O=[C:1]=C1CN[CH:2]([OH:3])O1>>[O-]/[C:1](=C1\C[NH+]=[CH:2]O1)[OH:3]
broken C2–O3; formed C1–O3
activation energy 1.90 eV; ΔE 0.16 eV

O=[C:1]=C1C[NH:2][CH:3](O)[O:4]1>>O=[CH:1]C(C/[N:2]=[CH:3]/O)=[O:4]
broken N2–H5, C3–O4; formed C1–H5
activation energy 1.98 eV; ΔE -0.75 eV

O=C=C1C[NH:1][CH:2](O)[O:3]1>>O=C=C(C/[N:1]=[CH:2]/O)[OH:3]
broken N1–H4, C2–O3; formed O3–H4
activation energy 2.07 eV; ΔE -0.03 eV